Loss of methane, calculated (electronic energies, gas phase; closed-shell steps only; machine-learned potential)

(barrier; kcal/mol)
C[Si](C)(C)C(CO)CCN → C.C[Si]1(C)NCCC1CO: 58.4 ± 0.7
CC(=O)CC(CO)CCN → C.NCCC1COC(=O)C1: 72.5 ± 0.7
C/C=C(\CC)C1CS1 → C.C=CC(=C)C1CS1: 83.6 ± 0.6
COC(CO)CN(C)C → C.CN(C)CC(=O)CO: 90.5 ± 2.1
CSCC(=O)C#CC(C)O → C.CSCC(=O)C#CC=O: 94.5 ± 0.7
CC(=O)CCC(CO)C(C)(C)C → C.CC(C)(C)C(CO)CC=C=O: 96.6 ± 0.5